Isomers by computed energy, kJ/mol (gas phase, no zero-point energy; best shapes found; ±2 kJ/mol)

CCP(C)(=O)OC  0
COCP(C)(C)=O  119
COP1(C)(C)CO1  241
C=P(C)(O)COC  274
CP1(C)(O)COC1  293
COC=P(C)(C)O  296

---

O=CC(O)CC/C=C\O  0
C=CC[C@@H](O)[C@@H](O)C=O  2
O=C[C@H](O)[C@H](O)C1CC1  31